Calculated relative energies of isomers, kJ/mol (gas phase, no zero-point energy; best shapes found; from a machine-learned potential, ±2 kJ/mol)

isomer,energy
C=CC(=C=C=C=N)CC#N,0
C=C=NC(=C=N)C#CC=C,112
C=C=NC1=C=C=CCC1=N,179

isomer,energy
CC#CSCOCC,0
C[C@@H]1[C]SCO[C@H]1C,46
CC1[C]SCOCC1,71
C=[S+]/[C-]=C(/C)OCC,120